Computed reactions and their energies (gas phase, no zero-point energy; reactants and products apart; machine-learned potential)

# C=[N+](C)[O-].FC(F)(F)O/C=C\CCl

| product | reaction energy (kJ/mol) | kind |
|---|---|---|
| C=CC(ON(C)CCl)OC(F)(F)F | -84 ± 4 |  |

# C=C/C=C\OC.[SiH3]/C=C/CCl

| product | reaction energy (kJ/mol) | kind |
|---|---|---|
| CO[C@@H]1C=CC[C@@H]([SiH3])[C@@H]1CCl | -166 ± 3 | [4+2] cycloaddition |
| COC/C=C\C[SiH2]/C=C/CCl | -105 ± 3 | addition |
| C/C=C\C(OC)[SiH2]/C=C/CCl | -100 ± 3 | addition |
| C=CC=C.CO[SiH2]/C=C/CCl | -150 ± 3 |  |

# Br.ClC/C=C\Cc1ccccc1

| product | reaction energy (kJ/mol) | kind |
|---|---|---|
| ClCCC(Br)Cc1ccccc1 | -95 ± 4 | addition |
| ClCC(Br)CCc1ccccc1 | -96 ± 4 | addition |
| ClC/C=C\CC1=CCC=CC1Br | 50 ± 4 | addition |
| ClC/C=C\CC1=CC(Br)CC=C1 | 47 ± 4 | addition |

# CNC(S)CCl

| product | reaction energy (kJ/mol) | kind |
|---|---|---|
| C[NH2+]C([S-])CCl | 59 ± 2 | [1,3] hydrogen shift |
| C/N=C/CCl.S | 69 ± 2 | loss of hydrogen sulfide |
| C/N=C\CCl.S | 88 ± 2 | loss of hydrogen sulfide |
| C=C(S)NC.Cl | 57 ± 2 | loss of hydrogen chloride |
| CNC(=S)CCl.[H][H] | 57 ± 2 | loss of hydrogen |

# C=CC(=C)C.NC(=O)/C=C/CCl

| product | reaction energy (kJ/mol) | kind |
|---|---|---|
| C=C(C)[C@@H]1COC(N)=C[C@@H]1CCl | -38 ± 4 | [4+2] cycloaddition |
| CC1=CCOC(N)(/C=C/CCl)C1 | -30 ± 4 | [4+2] cycloaddition |

# Cl.ClC/C=C\Br

| product | reaction energy (kJ/mol) | kind |
|---|---|---|
| ClCC(Cl)CBr | -86 ± 2 | addition |
| ClCCC(Cl)Br | -78 ± 2 | addition |

# Oc1ccccc1.[SiH3]/C=C\CCl

| product | reaction energy (kJ/mol) | kind |
|---|---|---|
| O=C1C=CC=C[C@@H]1[C@H](C[SiH3])CCl | -30 ± 4 | addition |
| O=C1C=CC=C[C@@H]1[C@H]([SiH3])CCCl | -17 ± 4 | addition |

# CNC(C)C[SiH3]

| product | reaction energy (kJ/mol) | kind |
|---|---|---|
| C=CC.CN[SiH3] | 34 ± 2 | loss of propene |
| C=CC[SiH3].CN | 84 ± 2 | loss of methylamine |
| C/C=N\C.C[SiH3] | 68 ± 2 |  |
| C.C/N=C/C[SiH3] | 50 ± 2 | loss of methane |
| C.C/N=C\C[SiH3] | 62 ± 2 | loss of methane |
| C/C=N/C.C[SiH3] | 53 ± 2 |  |
| C.CN/C=C/[SiH3] | 51 ± 2 | loss of methane |